Calculated barriers (gas phase, no zero-point energy; closed-shell steps only; machine-learned potential)

Reactions of CCNN1[C@@H](O)CO[C@@H]1O

| product | barrier (kcal/mol) | kind |
|---|---|---|
| CCNNC(O)COC=O | 40.0 ± 0.7 |  |
| CCNN(C=O)C(O)CO | 46.7 ± 0.7 |  |
| CC=N.O[C@@H]1N[C@@H](O)CO1 | 70.4 ± 2.1 |  |
| CCNNC(O)OCC=O | 71.8 ± 0.7 |  |
| CCNN(C=O)C(O)OC | 89.0 ± 0.7 |  |
| C=C(O)N(NCC)C(O)O | 94.0 ± 0.7 |  |


Reactions of C[C@@]12[SiH2]C[C@@H]1[C@@H]2CO

| product | barrier (kcal/mol) | kind |
|---|---|---|
| C=O.CC1=CCC[SiH2]1 | 53.5 ± 0.6 | loss of formaldehyde |
| C[C@H]1[SiH2]C=C[C@@H]1CO | 58.7 ± 0.6 |  |
| C[C@H]1[SiH2]C[C@@H]1/C=C/O | 67.8 ± 2.1 |  |


Reactions of C#C[C@@H](C)[C@@H](CN)OC

| product | barrier (kcal/mol) | kind |
|---|---|---|
| C#C/C(C)=C\CN.CO | 64.9 ± 0.6 | loss of methanol |
| C#CC(C)[C-](C[NH3+])OC | 70.1 ± 0.6 | [1,3] hydrogen shift |
| CC=C=CC.NCC=O | 92.7 ± 0.6 |  |
| C=C1[C@@H](C)[C@@]1(CN)OC | 102.7 ± 0.6 |  |


Reactions of CC(=O)CN(C=O)C=O

| product | barrier (kcal/mol) | kind |
|---|---|---|
| C/C(O)=C/N(C=O)C=O | 47.4 ± 0.6 |  |
| CC1(OC=O)CN=CO1 | 56.6 ± 0.7 |  |
| C=C1CN(C=O)C(O)O1 | 59.7 ± 0.6 |  |
| C/C(O)=C\N(C=O)C=O | 67.8 ± 0.7 | [1,3] hydrogen shift |
| C=O.CC(=O)CN=C=O | 78.5 ± 0.6 | loss of formaldehyde |
| C=C(C)O.O=C=NC=O | 91.0 ± 2.1 |  |
| C.O=C=CN(C=O)C=O | 93.2 ± 0.6 | loss of methane |
| C=O.CC(=O)/C=N\C=O | 101.5 ± 0.7 | loss of formaldehyde |